Calculated start, saddle point and product (electronic energies, gas phase; machine-learned potential, ±2 kJ/mol)

C[Si@@H](N)[C@](C)(O)ON → CC(=O)[SiH](C)N.NO

Start (Å)
C -0.02 2.31 0.11
Si -0.79 0.63 0.32
N -1.97 0.17 -0.83
C 0.54 -0.74 0.43
C 0.12 -1.93 1.27
O 1.71 -0.13 0.96
O 0.84 -1.30 -0.84
N 0.93 -0.22 -1.79
H 0.82 2.43 0.80
H -0.75 3.09 0.32
H 0.35 2.45 -0.90
H -1.49 0.59 1.62
H -2.95 0.29 -0.63
H -1.78 0.20 -1.81
H -0.04 -1.62 2.30
H 0.90 -2.70 1.25
H -0.80 -2.36 0.88
H 2.33 -0.83 1.19
H 1.90 0.10 -1.73
H 0.86 -0.71 -2.68

Saddle point (Å), 197 kJ/mol above the start
C 0.18 2.26 0.18
Si -0.79 0.71 0.52
N -1.92 0.21 -0.66
C 0.44 -0.70 0.88
C -0.09 -2.05 1.26
O 1.65 -0.39 1.31
O 1.23 -1.02 -0.76
N 0.91 -0.27 -1.93
H 1.00 2.35 0.89
H -0.46 3.13 0.25
H 0.61 2.25 -0.83
H -1.56 0.88 1.78
H -2.89 0.44 -0.59
H -1.61 0.08 -1.60
H -0.40 -1.99 2.30
H 0.70 -2.80 1.18
H -0.95 -2.32 0.65
H 1.94 -0.56 0.11
H 1.62 0.45 -2.00
H 1.10 -0.92 -2.69

Product (Å), 19 kJ/mol from the start
C 0.43 1.96 0.64
Si -0.84 0.60 0.65
N -1.58 0.23 -0.83
C 0.13 -0.99 1.15
C -0.22 -1.80 2.37
O 1.04 -1.34 0.41
O 1.94 -0.27 -2.04
N 0.76 -0.18 -2.85
H 0.86 2.11 1.63
H -0.03 2.91 0.33
H 1.23 1.72 -0.06
H -1.90 0.87 1.64
H -2.49 0.58 -1.07
H -1.01 0.01 -1.64
H -0.14 -1.17 3.25
H 0.44 -2.66 2.45
H -1.26 -2.12 2.30
H 1.61 -0.64 -1.20
H 0.85 0.73 -3.29
H 0.90 -0.85 -3.59

Changing bonds at start, saddle and product (Å; atoms numbered as listed): C4-O7 1.42, 1.85, 3.73; O6-H18 0.96, 1.25, 1.85; O7-H18 2.57, 1.21, 0.97